Calculated relative energies of isomers, kcal/mol (gas phase, no zero-point energy; best shapes found; machine-learned potential)

C=C(C)COC(=O)O < CC/C=C/OC(=O)O < C=CCCOC(=O)O < O=C(O)OC1CCC1 < O=C(O)OCC1CC1 < O=C(O)[C@H]1C[C@H]1CO < O=C(O)CCC1CO1 < OC1(O)OC[C@H]2C[C@H]21
0.0, 1.4 ± 0.3, 2.2 ± 0.3, 3.2 ± 0.3, 7.3 ± 0.3, 10.9 ± 0.3, 15.5 ± 0.3, 17.9 ± 0.3

N/C=C(/C=S)CS < N=C/C(=C\S)CS < N/C=C1\CSC1S < C=C1[C@H](N)S[C@H]1S < NC[C@]12CS[C@H]1S2
0.0, 8.7 ± 0.5, 11.6 ± 0.5, 13.0 ± 0.5, 15.3 ± 0.5

NC=C1C=CC(=[NH2+])C=C1 < N=C1C=CC(C=[NH2+])=CC1 < N=CC1=C[CH+]C(N)=CC1
0.0, 42.6 ± 0.6, 52.7 ± 0.7

CC1=CC(O)N=C1 < C/C(C=N)=C/C=O < CC(=C=CO)C=N < CC(=C=C[O-])C=[NH2+]
0.0, 5.4 ± 0.5, 27.6 ± 0.5, 50.6 ± 0.5

CCC1(F)CC(=O)SB1C < C=C1OC(F)(CC)B(C)S1 < C=C(O)SB(C)/C(F)=C/C
0.0, 16.2 ± 0.7, 33.1 ± 0.7

CCCC(=O)C(=N)O < CCCC1(O)NC1=O < CCC/C(O)=C1\NO1
0.0, 32.3 ± 0.6, 83.5 ± 0.6

C=C1C(=O)N=C(C)C1C < C=C=C(C)C(C)N=C=O < CC1=C(C)C1(C)N=C=O < CC#CCC(=O)/N=C\C < C=C(OC#N)/C(C)=C\C < C#C[C@]1(C)[C@H](C)N1C=O
0.0, 24.2 ± 0.6, 33.2 ± 0.6, 35.0 ± 0.6, 36.8 ± 0.6, 52.8 ± 0.6

NC=O < N=CO < C1NO1
0.0, 10.8 ± 0.2, 70.5 ± 0.2

CC(O)C#CCN=C=O < C=C=C1OC(=N)OC1C < C=C=C(OC#N)C(C)O
0.0, 2.7 ± 0.6, 25.4 ± 0.6

CCC(C#N)C=O < CO/C=C(/C)C#N < C=C(C#N)COC < [C-]#[N+]C(=C)COC
0.0, 13.9 ± 0.5, 19.5 ± 0.5, 41.3 ± 0.5